Calculated reactions, lowest barriers found (gas phase, electronic energies; reactants and products apart; from a machine-learned potential)

From C=C1CC=C(C)P1Cl
* C=C1C=CC(C)=P1.Cl, Ea = 205 ± 2 kJ/mol; reaction energy +110 ± 2 kJ/mol
* CC1=C[C@@H]2C[C@@H]2P1Cl, Ea = 274 ± 9 kJ/mol; reaction energy +18 ± 2 kJ/mol
* C=C1[C@@H]2C[C@]2(C)P1Cl, Ea = 330 ± 3 kJ/mol; reaction energy +100 ± 2 kJ/mol


From CC(OS(C)(=O)=O)[SH+][Al-]([Cl])([Cl])[Cl]
* CC(OS(C)(=O)=O)[S][Al-]([Cl])([Cl])[ClH+], Ea = 116 ± 4 kJ/mol; reaction energy +99 ± 4 kJ/mol


From CCC(Br)(CNC)C(=O)CO
* CC[C@@]1(Br)CN(C)[C@@]1(O)CO, Ea = 196 ± 3 kJ/mol; reaction energy +47 ± 3 kJ/mol
* Br.CC/C(=C\NC)C(=O)CO, Ea = 232 ± 3 kJ/mol; reaction energy +42 ± 3 kJ/mol
* CCC(Br)(CNC)/C(O)=C\O, Ea = 321 ± 3 kJ/mol; reaction energy +56 ± 3 kJ/mol
* C=C.CNCC(Br)C(=O)CO, Ea = 411 ± 3 kJ/mol; reaction energy +127 ± 3 kJ/mol


From C=C1C=[O+][CH-]1.Cc1ccns1
* C=C1[C@H]2O[C@@H]1[C@@H]1C=NS[C@]21C, Ea = -4 ± 9 kJ/mol; reaction energy -269 ± 9 kJ/mol


From C/C=C1\N[C@@H]2C[C@H]1O2
* C=C/C(=C/C)NC=O, Ea = 158 ± 9 kJ/mol; reaction energy -127 ± 2 kJ/mol
* C/C=C1\N=CCC1O, Ea = 243 ± 2 kJ/mol; reaction energy -117 ± 2 kJ/mol


From C[C@@H]1O[C@](C)(N)N1C
* C/N=C(/C)N.CC=O, Ea = 120 ± 2 kJ/mol; reaction energy +7 ± 2 kJ/mol
* C/C=N\C.CC(N)=O, Ea = 161 ± 2 kJ/mol; reaction energy -24 ± 2 kJ/mol